Calculated relative energies of isomers, kJ/mol (electronic energies, gas phase; best shapes found)

isomer,energy
C=C=C(C)C=O,0
C=C=C=COC,131 ± 1
C=[O+][CH-]C#CC,264 ± 1

---

isomer,energy
CSC1=CSCC1N,0
CS/C(C=S)=C(/C)N,11 ± 2
C=C(N)/C(=C\S)SC,56 ± 2
CS/C=C(\[S-])C(C)=[NH2+],58 ± 2

---

isomer,energy
NNC(=S)C(F)=S,0
N/N=C(/S)C(F)=S,23 ± 2
FC1(S)NNC1=S,69 ± 2
[NH2+]=N/C([S-])=C(/F)S,96 ± 2

---

isomer,energy
O=C(CC#CCO)OCCBr,0
OCC1=C(Br)CC12OCCO2,34 ± 3
OCC#CCC1(Br)OCCO1,53 ± 3
BrC1(C/C=C2\CO2)OCCO1,72 ± 3
OCC#C/C=C(/Br)OCCO,125 ± 3